Calculated relative energies of isomers, eV (gas phase, no zero-point energy; best shapes found)

CCN(C)C1=NC1N  0.00
CCN(C)[C]C(=N)N  0.20 ± 0.02
CCN(C)C1=C(N)N1  1.81 ± 0.02

---

C[C@@]12C[C@@H](C[SiH2]1)[C@@H](O)C2  0.00
CC1(CC=O)CCC[SiH2]1  0.28 ± 0.03
CC1(/C=C/O)CCC[SiH2]1  0.59 ± 0.03
C[C@@]12CCC[Si@@H]1[C@@H](O)C2  0.60 ± 0.03
C=CC[SiH2]/C(C)=C\CO  1.28 ± 0.03
CCC/[SiH]=C(C)\C=C\O  1.77 ± 0.03
CC1(CC=[OH+])CCC[SiH-]1  3.01 ± 0.09